Calculated reactions (electronic energies, gas phase; ±0.7 kcal/mol)

**COC(S)N1CCCNC1**
* COC([S-])[NH+]1CCCNC1, Ea = 33.3 kcal/mol  ([1,3] hydrogen shift)
* CO.S=CN1CCCNC1, Ea = 43.8 kcal/mol  (loss of methanol)
* C=NCCCNC(S)OC, Ea = 65.0 kcal/mol
* COC(S)[NH+]1C[CH-]CNC1, Ea = 78.3 kcal/mol  (hydrogen shift)
* C.C1=NCCCN1.O=CS, Ea = 93.4 kcal/mol
* C.O=C(S)N1CCCNC1, Ea = 100.9 kcal/mol  (loss of methane)